Isomers, calculated energies in eV (electronic energies, gas phase; best shapes found; ±0.02 eV)

CC1=NCC(C)S1 < CC1=NCCCS1 < CC1NC=CCS1 < C=C1NCC(C)S1 < C=CCNC(C)=S < C=C1NCCCS1 < C=CCSC(C)=N < C=CC/N=C(\C)S < C=CCNC(=C)S
0.00, 0.19, 0.52, 0.55, 0.67, 0.68, 0.91, 1.22, 1.47